Easiest reactions found, calculated (gas phase, electronic energies; products apart; machine-learned potential)

Reactions of C=C1O[C@@H](CN)N[C@H]1CC
- C=C(O)C(CC)/N=C/CN: reaction energy 10 ± 1 kcal/mol, activation energy 50 ± 1 kcal/mol
- CCC(N/C=C\N)C(C)=O: reaction energy 1 ± 1 kcal/mol, activation energy 58 ± 1 kcal/mol
- C=C1OC=NC1CC.[CH2-][NH3+]: reaction energy 81 ± 1 kcal/mol, activation energy 72 ± 1 kcal/mol
- C=C1OC(C)=NC1CC.N: reaction energy -2 ± 1 kcal/mol, activation energy 84 ± 1 kcal/mol  (loss of ammonia)

---

Reactions of CC(Cl)CC(=O)P
- CC(Cl)CC(O)=P: reaction energy 5 ± 1 kcal/mol, activation energy 47 ± 1 kcal/mol  ([1,3] hydrogen shift)
- C/C=C/C(=O)P.Cl: reaction energy 17 ± 1 kcal/mol, activation energy 55 ± 1 kcal/mol  (loss of hydrogen chloride)
- C=CCC(=O)P.Cl: reaction energy 22 ± 1 kcal/mol, activation energy 57 ± 1 kcal/mol  (loss of hydrogen chloride)
- C[C@@H](Cl)C[C@H]1OP1: reaction energy 7 ± 1 kcal/mol, activation energy 64 ± 2 kcal/mol
- C=C(O)P.C=CCl: reaction energy 38 ± 1 kcal/mol, activation energy 66 ± 1 kcal/mol
- CC(Cl)/C=C(\O)P: reaction energy 10 ± 1 kcal/mol, activation energy 69 ± 1 kcal/mol  ([1,3] hydrogen shift)
- CC(Cl)CPC=O: reaction energy 2 ± 1 kcal/mol, activation energy 71 ± 2 kcal/mol
- CC(C)Cl.O=C=P: reaction energy 9 ± 1 kcal/mol, activation energy 77 ± 1 kcal/mol